Loss of water, calculated (gas phase, no zero-point energy; products apart; closed-shell steps only; from a machine-learned potential)

(reaction energy, barrier; kcal/mol)
CC/C(O)=C(/C)CO>>C=C(C)/C(O)=C/C.O  +7.9 ± 0.3  61.5 ± 0.4
COC(=S)CCO>>C=CC(=S)OC.O  +12.5 ± 0.5  63.8 ± 0.5
C[C@@H](F)[C@H](O)C[C@H](C)S>>C[C@@H](F)/C=C/[C@H](C)S.O  +14.4 ± 0.6  74.4 ± 0.6
C=C(C)/C(=C/C)N(O)CO>>C=C/C(=N/CO)C(=C)C.O  -24.9 ± 0.7  43.7 ± 0.7
O=C(O)CCOC(=S)CCCO>>O.O=C=CCOC(=S)CCCO  +39.5 ± 0.8  86.7 ± 0.8
CC(C)(O)/N=C/N=N>>C=C(C)/N=C/N=N.O  +17.2 ± 0.6  68.2 ± 0.6
OC1C[SiH2]C(CF)=N1>>FCC1=[SiH]CC=N1.O  +34.9 ± 0.6  64.9 ± 0.6
C[C@H]1ON(C)C[C@@]1(O)OCP>>CC1=C(OCP)CN(C)O1.O  +17.6 ± 0.8  72.0 ± 0.8
OCCCC(=S)OCC(F)F>>C=CCC(=S)OCC(F)F.O  +11.8 ± 0.8  71.7 ± 0.8
C/C(C=S)=C(\N)N(C)O>>Cc1csn(C)c1=N.O  -33.4 ± 0.6  28.5 ± 0.7